Calculated barriers (gas phase, no zero-point energy; machine-learned potential, ±2 kJ/mol)

From O=C=C=C(F)[SiH]1CS1
* O=C=C=C1CS[SiH]1F, Ea = 99 kJ/mol
* [O-]C#C/C(F)=[Si]1/C[SH+]1, Ea = 166 kJ/mol
* F.[O-]C#CC1=[Si]2C[S+]12, Ea = 260 kJ/mol
* OC#CC1(F)C[S+]=[Si-]1, Ea = 327 kJ/mol
* OC1=C=C(F)[Si@H]2S[C@@H]12, Ea = 379 kJ/mol